Computed reactions, easiest found (gas phase, no zero-point energy; reactants and products apart; closed-shell steps only; machine-learned potential)

O=C[C@]12CC[C@@]1(O)CC2
* O=C1CCC(=CO)CC1, activation energy 18.1 ± 0.4 kcal/mol, ΔE = -30.4 ± 0.4 kcal/mol
* CCC1(C=O)CCC1=O, activation energy 76.5 ± 0.4 kcal/mol, ΔE = -17.2 ± 0.4 kcal/mol

C=C(C=N)C(C)(C)C(C)=C=N
* CC1(C)[C@]2(C)C(=N)C[C@]12C=N, activation energy 33.1 ± 0.8 kcal/mol, ΔE = -3.1 ± 0.8 kcal/mol
* C=C(C=N)C(C)(C)C(C)C#N, activation energy 63.4 ± 2.2 kcal/mol, ΔE = -24.3 ± 0.8 kcal/mol
* C=C1C(N)CC(=C=N)C1(C)C, activation energy 69.1 ± 2.1 kcal/mol, ΔE = -11.5 ± 0.8 kcal/mol

N#C/C(=C\O)CBr
* C=C(C#N)C(O)Br, activation energy 40.4 ± 0.5 kcal/mol, ΔE = +5.7 ± 0.5 kcal/mol
* N=C=C(C=O)CBr, activation energy 42.0 ± 0.5 kcal/mol, ΔE = +15.9 ± 0.5 kcal/mol
* Br.C=C(C#N)C=O, activation energy 50.0 ± 0.5 kcal/mol, ΔE = +16.6 ± 0.5 kcal/mol
* [C-]#[N+]/C(=C\O)CBr, activation energy 57.8 ± 0.5 kcal/mol, ΔE = +22.9 ± 0.5 kcal/mol
* N#CC(C=O)CBr, activation energy 68.6 ± 0.5 kcal/mol, ΔE = +1.2 ± 0.5 kcal/mol

C[C@@]1(N)ONC[C@H]1ON
* CC(=N)C(CNO)ON, activation energy 50.1 ± 0.6 kcal/mol, ΔE = +11.6 ± 0.6 kcal/mol
* C=C1ONCC1ON.N, activation energy 81.4 ± 0.6 kcal/mol, ΔE = +21.0 ± 0.6 kcal/mol

CC1=C(O)N1C.N=C=NCC=N
* CNC(C)=C=O.N=C=NCC=N, activation energy -1.9 ± 0.8 kcal/mol, ΔE = -48.0 ± 0.8 kcal/mol

C=CC[C@@H](C)[C@](N)(O)CC
* C=CCC(C)C(=O)CC.N, activation energy 40.5 ± 0.7 kcal/mol, ΔE = +5.1 ± 0.7 kcal/mol
* CC[C@]1(O)N[C@H](C)C[C@H]1C, activation energy 56.6 ± 0.7 kcal/mol, ΔE = -15.4 ± 0.7 kcal/mol
* C=CC.C=CC(N)(O)CC, activation energy 62.1 ± 0.7 kcal/mol, ΔE = +23.8 ± 0.7 kcal/mol
* C=CCC(C)C(N)=O.CC, activation energy 80.0 ± 0.7 kcal/mol, ΔE = -3.5 ± 0.7 kcal/mol
* C[C@@H]1C[C@@H](C)[C@](N)(O)[C@@H]1C, activation energy 87.7 ± 0.8 kcal/mol, ΔE = -17.7 ± 0.7 kcal/mol
* C=CCCC.CCC(=N)O, activation energy 95.7 ± 0.7 kcal/mol, ΔE = +8.6 ± 0.7 kcal/mol
* C=CCC(C)C(=N)O.CC, activation energy 96.3 ± 0.7 kcal/mol, ΔE = +8.0 ± 0.7 kcal/mol

N[C@@H]1CC[C@@H]2C[C@@H]2OS1
* N[C@@H]1CC[C@@H]2C[C@@H]2[O+]1[S-], activation energy 47.9 ± 0.7 kcal/mol, ΔE = +32.9 ± 0.6 kcal/mol
* CC[C@@H]1C[C@@H]1OSC=N, activation energy 110.3 ± 0.7 kcal/mol, ΔE = +15.1 ± 0.6 kcal/mol

S=C=C=C1CC2=C(CC2)O1
* C=C1CC(=C=C=S)OC1=C, activation energy 31.4 ± 0.7 kcal/mol, ΔE = -26.8 ± 0.7 kcal/mol
* O=C1CCC12CC2=C=C=S, activation energy 42.0 ± 0.8 kcal/mol, ΔE = -0.1 ± 0.7 kcal/mol
* S=C=CC1=CC2=C(CC2)O1, activation energy 62.1 ± 0.7 kcal/mol, ΔE = -16.8 ± 0.7 kcal/mol

[SiH3]N1C=CC=CC1
* C=C/C=C\C=N\[SiH3], activation energy 33.8 ± 0.5 kcal/mol, ΔE = +15.1 ± 0.5 kcal/mol
* [SiH3]C1C=CC=NC1, activation energy 38.4 ± 0.5 kcal/mol, ΔE = +11.7 ± 0.5 kcal/mol
* [SiH3][N+]1=CCC=C[CH-]1, activation energy 48.8 ± 0.5 kcal/mol, ΔE = +23.8 ± 0.5 kcal/mol
* C1=CC2[SiH2]N2CC1, activation energy 56.9 ± 0.5 kcal/mol, ΔE = +18.1 ± 0.5 kcal/mol
* [SiH4].c1ccncc1, activation energy 58.4 ± 0.5 kcal/mol, ΔE = +8.2 ± 0.5 kcal/mol
* [SiH2-][N+]1=CCC=CC1, activation energy 66.3 ± 0.5 kcal/mol, ΔE = +30.7 ± 0.5 kcal/mol
* [SiH3]N1[C@@H]2C=CC[C@@H]21, activation energy 72.1 ± 0.5 kcal/mol, ΔE = +16.6 ± 0.5 kcal/mol

CN1C=CC=CC1
* C=C/C=C\C=N\C, activation energy 33.5 ± 0.5 kcal/mol, ΔE = +12.3 ± 0.5 kcal/mol
* C[N+]1=CCC=C[CH-]1, activation energy 47.4 ± 0.5 kcal/mol, ΔE = +20.6 ± 0.5 kcal/mol
* C=C/C=C\C=N/C, activation energy 58.1 ± 0.5 kcal/mol, ΔE = +14.2 ± 0.5 kcal/mol
* CC1C=CC=NC1, activation energy 61.1 ± 0.6 kcal/mol, ΔE = -6.5 ± 0.5 kcal/mol
* C=[N+]1[CH-]C=CCC1, activation energy 69.2 ± 2.1 kcal/mol, ΔE = +25.0 ± 0.5 kcal/mol
* CN1[C@@H]2C=CC[C@@H]21, activation energy 72.8 ± 0.5 kcal/mol, ΔE = +16.2 ± 0.5 kcal/mol

CCC1=CN(OC)C1C(=O)O
* CCC(=C/C(=O)O)/C=N/OC, activation energy 14.8 ± 0.8 kcal/mol, ΔE = -27.0 ± 0.8 kcal/mol
* C=O.CC[C@@H]1C=N[C@@H]1C(=O)O, activation energy 31.0 ± 0.8 kcal/mol, ΔE = -24.2 ± 0.8 kcal/mol
* C/C=C1/[C@@H]2O[C@@H](O)[C@H]1N2OC, activation energy 90.8 ± 0.8 kcal/mol, ΔE = +22.5 ± 0.8 kcal/mol

C=C1OCC(C)OCS1
* C=C(C)OCSC(C)=O, activation energy 55.1 ± 0.6 kcal/mol, ΔE = -14.0 ± 0.6 kcal/mol
* C=C=O.CC1CSCO1, activation energy 57.8 ± 2.1 kcal/mol, ΔE = +5.7 ± 0.6 kcal/mol
* C=CCOC(=C)SCO, activation energy 69.4 ± 0.7 kcal/mol, ΔE = +13.0 ± 0.6 kcal/mol
* CC1COC(=S)CCO1, activation energy 71.6 ± 2.1 kcal/mol, ΔE = -10.8 ± 0.6 kcal/mol
* C=C(O/C=C/C)SCO, activation energy 73.7 ± 0.7 kcal/mol, ΔE = +11.1 ± 0.6 kcal/mol
* C#CSCOC(C)CO, activation energy 83.2 ± 0.6 kcal/mol, ΔE = +31.3 ± 0.6 kcal/mol
* C#COCC(C)OCS, activation energy 95.1 ± 0.6 kcal/mol, ΔE = +42.1 ± 0.6 kcal/mol